Loss of ethylene, calculated (gas phase, no zero-point energy; products apart; closed-shell steps only)

reaction energy, barrier in kcal/mol
CCO/C(CO)=C(/C)[SiH2]C → C=C.C[SiH2]C(C)C(=O)CO: 2.4 ± 0.7, 42.4 ± 0.7
CCO/C(=C/F)CN → C=C.NCC(=O)CF: 5.8 ± 0.6, 48.2 ± 0.6
CCOC(=O)C(Cl)CC → C=C.CCC(Cl)C(=O)O: 19.0 ± 0.6, 53.6 ± 0.6
C=C(C)C(C)CC → C=C.CC=C(C)C: 25.2 ± 0.3, 58.9 ± 0.3
C#CC(C)CC → C=C.C=C=CC: 26.2 ± 0.3, 59.6 ± 0.3
C=C1OCCC1CC → C=C.CC1=CCCO1: 25.6 ± 0.3, 59.9 ± 0.3
CCC(C)C=O → C/C=C/O.C=C: 34.7 ± 0.2, 60.3 ± 0.3
CCN(C)C(=S)N(C)O → C/N=C(/S)N(C)O.C=C: 37.8 ± 0.6, 62.8 ± 0.6
CCCC(=O)CNCC → C=C.CCCC(=O)CN: 19.8 ± 0.6, 72.6 ± 0.6
C=CC(N)(N)OC → C=C.COC(=N)N: 5.5 ± 0.5, 81.8 ± 0.5
CCC(C)S(C)=O → C=C.C[CH-][S+](C)O: 55.4 ± 0.5, 85.6 ± 0.5
C=CC(C)(O)/C(=C/C)C(=C)C → C=C.C=C(C)/C(=C\C)C(C)=O: 8.5 ± 0.4, 88.0 ± 0.5